Lowest calculated barriers found (electronic energies, gas phase; reactants and products apart; closed-shell steps only; from a machine-learned potential)

CC(=O)CC(Br)CCP(C)C
1. Br.CC(=O)/C=C/CCP(C)C; activation energy 214 ± 3 kJ/mol, ΔE = 85 ± 3 kJ/mol  (loss of hydrogen bromide)
2. Br.C/C(O)=C/C=C/CP(C)C; activation energy 256 ± 3 kJ/mol, ΔE = 113 ± 3 kJ/mol  (loss of hydrogen bromide)
3. C/C(O)=C\C(Br)CCP(C)C; activation energy 288 ± 3 kJ/mol, ΔE = 41 ± 3 kJ/mol  ([1,3] hydrogen shift)
4. C=C=O.CC(Br)CCP(C)C; activation energy 376 ± 3 kJ/mol, ΔE = 116 ± 3 kJ/mol  (loss of ketene)
5. C.CP(C)CCC(Br)C=C=O; activation energy 383 ± 3 kJ/mol, ΔE = 114 ± 3 kJ/mol  (loss of methane)

---

C=C1N=CCC=NC1C
1. CC1=NC=CC=NC1C; activation energy 190 ± 3 kJ/mol, ΔE = -61 ± 3 kJ/mol  ([1,5] hydrogen shift)
2. C=C1[C@@H](C)N=C[C@@H]2CN12; activation energy 250 ± 9 kJ/mol, ΔE = 54 ± 3 kJ/mol
3. C[C@@H]1N2[C@@H]3CC=N[C@]12C3; activation energy 259 ± 9 kJ/mol, ΔE = 173 ± 3 kJ/mol
4. C[C@@]12C[C@@H]1N=CCC=N2; activation energy 327 ± 9 kJ/mol, ΔE = 38 ± 3 kJ/mol
5. C=C1N=CC[C]NC1C; activation energy 332 ± 3 kJ/mol, ΔE = 143 ± 3 kJ/mol  ([1,2] hydrogen shift)

---

CC/N=C/CCCl
1. C=C/C=N/CC.Cl; activation energy 250 ± 2 kJ/mol, ΔE = 72 ± 2 kJ/mol  (loss of hydrogen chloride)
2. CCN/C=C/CCl; activation energy 273 ± 2 kJ/mol, ΔE = 15 ± 2 kJ/mol  ([1,3] hydrogen shift)
3. C=C.N=CCCCl; activation energy 301 ± 2 kJ/mol, ΔE = 94 ± 2 kJ/mol  (loss of ethylene)
4. C/C=[NH+]/[CH-]CCCl; activation energy 313 ± 2 kJ/mol, ΔE = 149 ± 2 kJ/mol  ([1,2] hydrogen shift)

---

C=CCCC(C=C)[N+](=O)[O-]
1. C=C[C@@H]1CC[C@H]2CON1O2; activation energy 153 ± 3 kJ/mol, ΔE = 1 ± 3 kJ/mol
2. C=CCC/C=C/CON=O; activation energy 172 ± 3 kJ/mol, ΔE = 15 ± 3 kJ/mol  ([2,3] sigmatropic shift)
3. C=CCC/C=C\CON=O; activation energy 186 ± 3 kJ/mol, ΔE = 21 ± 3 kJ/mol  ([2,3] sigmatropic shift)
4. C=C/C=C/CC=C.O=NO; activation energy 205 ± 3 kJ/mol, ΔE = 64 ± 3 kJ/mol
5. C=CCCC(C=C)ON=O; activation energy 247 ± 3 kJ/mol, ΔE = 10 ± 3 kJ/mol  ([1,2] shift of a group)
6. C=C=CCCC=C.O=NO; activation energy 256 ± 3 kJ/mol, ΔE = 127 ± 3 kJ/mol
7. C=CCC/C(C=C)=[N+](\[O-])O; activation energy 276 ± 3 kJ/mol, ΔE = 27 ± 3 kJ/mol  ([1,3] hydrogen shift)
8. C=CCC/C(C=C)=[N+](/[O-])O; activation energy 279 ± 3 kJ/mol, ΔE = 31 ± 3 kJ/mol  ([1,3] hydrogen shift)
9. C=CON1OCCC1C=C; activation energy 341 ± 9 kJ/mol, ΔE = 60 ± 3 kJ/mol

---

SC(Br)CCOc1ccccc1
1. Br.S=CCCOc1ccccc1; activation energy 174 ± 4 kJ/mol, ΔE = 80 ± 4 kJ/mol  (loss of hydrogen bromide)
2. C=CC(S)Br.Oc1ccccc1; activation energy 288 ± 4 kJ/mol, ΔE = 73 ± 4 kJ/mol
3. CCOc1ccccc1.S=CBr; activation energy 369 ± 4 kJ/mol, ΔE = 96 ± 4 kJ/mol

---

FC(S)C(=S)Cl.NC1=CON1CCl
1. Cl.FC(S)C(=S)NC1=CON1CCl; activation energy 73 ± 4 kJ/mol, ΔE = -70 ± 4 kJ/mol
2. N=C1[C@@H](S[C@H](Cl)[C@@H](F)S)ON1CCl; activation energy 80 ± 4 kJ/mol, ΔE = -130 ± 4 kJ/mol  (addition)
3. NC1(S/C(Cl)=C(\F)S)CON1CCl; activation energy 98 ± 4 kJ/mol, ΔE = -85 ± 4 kJ/mol  (addition)